Calculated reactions, lowest barriers found (gas phase, electronic energies; relative to separate molecules; products apart, ions in contact; closed-shell steps only)

Start: CBC(C)(C)Cl.CN1SC1(F)F

| product | barrier (kJ/mol) | reaction energy (kJ/mol) |
|---|---|---|
| C/N=C(/F)SCl.CB(F)C(C)C | 99 ± 4 | -253 ± 4 |

---

Start: NCC1=CNO1.O=C1S[C@@H]2C[C@H]12

| product | barrier (kJ/mol) | reaction energy (kJ/mol) |
|---|---|---|
| NCC1=CN(C(=O)[C@H]2C[C@H]2S)O1 | 83 ± 4 | -99 ± 4 |

---

Start: C/[O+]=C(\O)Cc1ccccc1

| product | barrier (kJ/mol) | reaction energy (kJ/mol) |
|---|---|---|
| COC(=O)CC1=C[CH+]C=CC1 | 80 ± 2 | 76 ± 2 |
| COC=O.[CH2+]c1ccccc1 | 303 ± 2 | 129 ± 2 |

---

Start: C[C@@]1(Cl)[C@@H]2C(=O)[C@@H]2[C@@H]1O

| product | barrier (kJ/mol) | reaction energy (kJ/mol) |
|---|---|---|
| C[C@](Cl)(C=O)[C@H]1C=C1O | 184 ± 3 | 36 ± 3 |
| C[C@](Cl)(C=O)[C@H]1CC1=O | 326 ± 3 | -28 ± 3 |

---

Start: COC(=N)OC.NOC1(O)CN1

| product | barrier (kJ/mol) | reaction energy (kJ/mol) |
|---|---|---|
| COC(N)(NOC1(O)CN1)OC | 186 ± 4 | -43 ± 4 |

---

Start: CC1=CC2CSCN(C2)O1

| product | barrier (kJ/mol) | reaction energy (kJ/mol) |
|---|---|---|
| CC(=O)CC1CN=CSC1 | 119 ± 3 | -183 ± 3 |
| C=NCSC/C=C/C(C)=O | 236 ± 3 | -77 ± 3 |

---

Start: C#CC1C(C)=C1OC

| product | barrier (kJ/mol) | reaction energy (kJ/mol) |
|---|---|---|
| C=C=CC(=C=C)OC | 153 ± 1 | -75 ± 1 |
| C#CCC(=C=C)OC | 262 ± 1 | -61 ± 1 |

---

Start: C[C@@]1(NC#N)N=CC[C@@H]1F

| product | barrier (kJ/mol) | reaction energy (kJ/mol) |
|---|---|---|
| CC1=N[C@H](N=C=N)C[C@@H]1F | 159 ± 3 | 11 ± 3 |
| C/C(=N\C#N)C(F)CC=N | 221 ± 3 | 57 ± 3 |
| CC1=NC=CC1F.N#CN | 241 ± 3 | 96 ± 3 |
| CC1(NC#N)C=CC=N1.F | 251 ± 3 | 51 ± 3 |
| C[C@@]1(N=C=N)N=CC[C@@H]1F | 358 ± 3 | 19 ± 3 |
| CC1=C(F)CC=N1.N=C=N | 455 ± 3 | 99 ± 3 |